[R]CC#N with furan ([4+2] cycloaddition): computed barriers against R (gas phase, electronic energies; relative to separate molecules; lowest routes found; machine-learned potential, ±0.03 eV)

R = propargyl: C#CCCC#N.c1ccoc1 → C#CCCC1=N[C@H]2C=C[C@@H]1O2

| R | barrier (eV) | reaction energy (eV) |
|---|---|---|
| chloro | 1.27 | 0.44 |
| acetoxy | 1.36 | 0.47 |
| methoxymethyl | 1.50 | 0.61 |
| propargyl | 1.51 | 0.62 |
| chloromethyl | 1.51 | 0.59 |
| fluoromethyl | 1.55 | 0.60 |
| H | 1.56 | 0.71 |
| cyclobutyl | 1.79 | 0.71 |